Calculated relative energies of isomers, kcal/mol (gas phase, electronic energies; best shapes found; machine-learned potential)

OC1CC(F)=NO1 < O=CC/C(F)=N\O < O=CCC(F)N=O < O=NC(F)/C=C\O < O=NC(F)/C=C/O < ON1OC=CC1F < O=[NH+]C(F)/C=C\[O-] < O=[NH+]C(F)/C=C/[O-]
0.0, 6.6 ± 0.5, 24.1 ± 0.5, 29.5 ± 0.5, 30.4 ± 0.5, 41.1 ± 0.5, 49.0 ± 0.5, 50.4 ± 2.1